Easiest reactions found, calculated (gas phase, electronic energies; products apart, ions in contact; machine-learned potential)

**N[C@@H]1NOC[C@@H]1NCl**

| product | barrier (kcal/mol) | reaction energy (kcal/mol) |
|---|---|---|
| N=CCO/[NH+]=C\N.[Cl-] | 37.6 ± 0.6 | -11.1 ± 0.6 |
| Cl.N=C1CONC1N | 57.6 ± 2.1 | -12.6 ± 0.6 |
| N[C@@H]1NOCN[C@@H]1Cl | 64.1 ± 0.6 | -26.6 ± 0.6 |
| N=CC(CON)NCl | 65.4 ± 0.6 | 13.7 ± 0.6 |
| N[C@@H]1[NH2+]O[CH-][C@@H]1NCl | 74.2 ± 0.6 | 68.3 ± 0.6 |

**CCS/C=C\Cl**

| product | barrier (kcal/mol) | reaction energy (kcal/mol) |
|---|---|---|
| C=C.S=CCCl | 52.0 ± 0.4 | 26.9 ± 0.4 |
| CCS[C]CCl | 64.0 ± 0.4 | 42.1 ± 0.4 |
| CC[C@@H]1S[C@@H]1Cl | 68.5 ± 2.0 | -2.8 ± 0.4 |
| C1=CSCC1.Cl | 85.6 ± 0.4 | -2.0 ± 0.4 |
| ClCC1CCS1 | 103.0 ± 0.4 | -3.5 ± 0.4 |